Computed reactions, easiest found (electronic energies, gas phase; reactants and products apart; closed-shell steps only; machine-learned potential)

Reactions of CCC(O)(O)CC(=O)Br
1. C=C(O)Br.CCC(=O)O; barrier 37.3 ± 0.6 kcal/mol, energy change +19.3 ± 0.6 kcal/mol
2. Br.CCC(O)(O)C=C=O; barrier 43.5 ± 0.6 kcal/mol, energy change +30.3 ± 0.7 kcal/mol  (loss of hydrogen bromide)
3. CCC(=O)CC(=O)Br.O; barrier 46.3 ± 0.6 kcal/mol, energy change +11.1 ± 0.6 kcal/mol  (loss of water)
4. CC[C@]1(O)C[C@](O)(Br)O1; barrier 58.9 ± 0.7 kcal/mol, energy change +17.2 ± 0.6 kcal/mol
5. CCC(O)(O)CBr.[C-]#[O+]; barrier 81.3 ± 0.7 kcal/mol, energy change +11.2 ± 0.6 kcal/mol  (loss of carbon monoxide)
6. CC.O=C(O)CC(=O)Br; barrier 84.8 ± 0.6 kcal/mol, energy change +4.0 ± 0.6 kcal/mol  (loss of ethane)

Reactions of C=CC(C)CC(=O)CS
1. CC1CCSCC(=O)C1; barrier 57.1 ± 0.6 kcal/mol, energy change -17.0 ± 0.6 kcal/mol
2. C=CC(C)C/C(O)=C\S; barrier 65.6 ± 0.6 kcal/mol, energy change +10.3 ± 0.6 kcal/mol  ([1,3] hydrogen shift)
3. C=CC(C)C.O=C1CS1; barrier 72.7 ± 0.6 kcal/mol, energy change +27.2 ± 0.6 kcal/mol
4. C=CC(C)CC=O.C=S; barrier 76.4 ± 2.1 kcal/mol, energy change +32.9 ± 0.6 kcal/mol

Reactions of CC[Si](C)(CO)SNC
1. CC[Si](C)(CO)[NH+](C)[S-]; barrier 15.2 ± 0.6 kcal/mol, energy change +8.7 ± 0.6 kcal/mol  ([1,2] shift of a group)
2. CC[Si](C)(O)CSNC; barrier 50.1 ± 0.6 kcal/mol, energy change -26.9 ± 0.6 kcal/mol
3. CCS[Si](C)(CO)NC; barrier 60.4 ± 2.1 kcal/mol, energy change -25.3 ± 0.6 kcal/mol
4. CC[Si](CO)(NC)SC; barrier 65.4 ± 2.1 kcal/mol, energy change -22.0 ± 0.6 kcal/mol
5. C.CC[Si]1(SNC)CO1; barrier 75.4 ± 0.6 kcal/mol, energy change +16.1 ± 0.7 kcal/mol  (loss of methane)

Reactions of BN(C)CC(C)(C)C=C
1. CN1BCCC(C)(C)C1; barrier 27.4 ± 0.6 kcal/mol, energy change -30.8 ± 0.6 kcal/mol
2. BN(C)CC1CC1(C)C; barrier 95.3 ± 2.1 kcal/mol, energy change +3.8 ± 0.6 kcal/mol

Reactions of FCC1(Cl)CCNC1
1. Cl.F/C=C1/CCNC1; barrier 54.3 ± 0.6 kcal/mol, energy change +20.4 ± 0.6 kcal/mol  (loss of hydrogen chloride)
2. FC1(CCl)CCNC1; barrier 55.8 ± 0.6 kcal/mol, energy change -2.3 ± 0.6 kcal/mol
3. Cl.FCC1=CNCC1; barrier 61.0 ± 0.6 kcal/mol, energy change +14.7 ± 0.6 kcal/mol  (loss of hydrogen chloride)
4. FC[C@H]1CNC[C@H]1Cl; barrier 69.2 ± 0.6 kcal/mol, energy change +3.3 ± 0.6 kcal/mol
5. FC1(Cl)CCNCC1; barrier 79.8 ± 0.6 kcal/mol, energy change -9.2 ± 0.6 kcal/mol
6. C=NCCC(Cl)CF; barrier 105.5 ± 0.6 kcal/mol, energy change +12.5 ± 0.6 kcal/mol

Reactions of NCCSC(=S)C(=O)Br
1. N=CCS/C(S)=C(\O)Br; barrier 33.2 ± 0.7 kcal/mol, energy change +11.7 ± 0.7 kcal/mol
2. NCC=S.OC(Br)=C=S; barrier 67.1 ± 0.7 kcal/mol, energy change +57.1 ± 0.6 kcal/mol
3. C=N.CSC(=S)C(=O)Br; barrier 108.7 ± 0.6 kcal/mol, energy change +22.6 ± 0.6 kcal/mol

Reactions of CC1=C(C=O)CCO1
1. C=C1OCC/C1=C/O; barrier 33.0 ± 0.3 kcal/mol, energy change +14.4 ± 0.3 kcal/mol  ([1,5] hydrogen shift)
2. CC12OC=C1CCO2; barrier 49.1 ± 0.3 kcal/mol, energy change +42.9 ± 0.3 kcal/mol  (ring closure (ring of 4))
3. CC(=O)C1(C=O)CC1; barrier 53.4 ± 0.3 kcal/mol, energy change +8.5 ± 0.3 kcal/mol  ([1,3] shift of a group)
4. C/C=C(/C=O)C(C)=O; barrier 64.4 ± 0.3 kcal/mol, energy change +2.9 ± 0.3 kcal/mol

Reactions of CNC1=C(F)C1.CSC1SN1O
1. CN[C@]1(ON2S[C@@H]2SC)C[C@@H]1F; barrier 19.1 ± 0.9 kcal/mol, energy change -45.6 ± 0.8 kcal/mol  (addition)
2. CN[C@H]1C[C@]1(F)ON1S[C@H]1SC; barrier 49.2 ± 0.9 kcal/mol, energy change -47.1 ± 0.8 kcal/mol  (addition)